Reactions found by calculation (electronic energies, gas phase; reactants and products apart; closed-shell steps only; from a machine-learned potential)

CC(O)(F)[PH2:1].SC[C:2]#[C:3]Cl>>CC(O)(F)[PH:1]/[C:2](CS)=[CH:3]/Cl
broken P1–H4; formed P1–C2, H4–C3
Ea = 1.96 ± 0.03 eV, reaction energy -2.21 ± 0.03 eV

CC(F)(P)[OH:1].SC[C:2]#CCl>>CC(F)(P)[OH+:1]/[C:2](=[C-]/Cl)CS
formed O1–C2
Ea = 2.05 ± 0.03 eV, reaction energy +1.98 ± 0.03 eV

CC(F)(P)[OH:1].SC[C:2]#[C:3]Cl>>CC(F)(P)[O:1]/[C:3](Cl)=[CH:2]/CS
broken O1–H4; formed O1–C3, H4–C2
Ea = 2.31 ± 0.03 eV, reaction energy -1.53 ± 0.03 eV


C/C=N/[CH:4](CC#N)[O:3][CH2:2]N=[CH2:1]>>C/C=N/[C:4](CC#N)=[O:3].N([CH3:1])=[CH2:2]
broken C2–O3, C4–H5; formed C1–H5
Ea = 1.92 ± 0.03 eV, reaction energy +0.08 ± 0.03 eV

C/C=N/C(C[C:3]#[N:4])O[CH2:2]N=[CH2:1]>>C/C=N/C1C[C:3](=[NH:4])[CH2:1]N=[CH:2]O1
broken C2–H5; formed C1–C3, N4–H5
Ea = 3.60 ± 0.09 eV, reaction energy -0.32 ± 0.03 eV


CC[C:1](C)([NH2:2])[CH2:3]/C(N)=C(\C)F>>CC/[C:1](C)=[CH:3]\C(N)=C(/C)F.[NH3:2]
broken C1–N2, C3–H4; formed N2–H4
Ea = 3.02 ± 0.03 eV, reaction energy +0.63 ± 0.03 eV

CC(N)(C/C([NH2:2])=[C:3](\C)F)[CH2:1]C>>C[C@@]1(N)C[C-]([NH3+:2])[C@@:3](C)(F)[C@H:1]1C
broken C1–H4; formed C1–C3, N2–H4
Ea = 3.99 ± 0.03 eV, reaction energy +1.83 ± 0.03 eV

CC[C:1](N)([CH3:2])[CH2:3]/C(N)=C(\C)F>>CC/[C:1](N)=[CH:3]\C(N)=C(/C)F.[CH4:2]
broken C1–C2, C3–H4; formed C2–H4
Ea = 4.41 ± 0.03 eV, reaction energy +0.66 ± 0.03 eV


C=N[C:3](C)([C:2](=C=[CH2:1])CC)[SH:4]>>C=N[C:3](C)=[S:4].CC[C:2]#C[CH3:1]
broken C2–C3, S4–H5; formed C1–H5
Ea = 1.76 ± 0.03 eV, reaction energy +0.53 ± 0.03 eV

C=N[C:3](S)([C:2](=C=[CH2:1])CC)[CH3:4]>>C=N[C:3](S)=[CH2:4].CC[C:2]#C[CH3:1]
broken C2–C3, C4–H5; formed C1–H5
Ea = 2.45 ± 0.03 eV, reaction energy +0.88 ± 0.03 eV

C=NC(C)(C(CC)=[C:2]=[CH2:1])[SH:3]>>C=NC1(C)C(CC)=[C:2]([CH3:1])[S:3]1
broken S3–H4; formed C1–H4, C2–S3
Ea = 2.47 ± 0.03 eV, reaction energy -0.93 ± 0.03 eV

C=NC(C)(S)[C:2](=C=[CH2:1])[CH2:3][CH3:4]>>C=NC(C)(S)[C:2]#C[CH3:1].[CH2:3]=[CH2:4]
broken C2–C3, C4–H5; formed C1–H5
Ea = 2.57 ± 0.03 eV, reaction energy +1.15 ± 0.03 eV

C=[C:1]=C(C(C)(S)[N:3]=[CH2:4])[CH2:2]C>>C=[C:1]1/C(=[CH:2]/C)C(C)(S)[NH:3][CH2:4]1
broken C2–H5; formed C1–C4, N3–H5
Ea = 3.12 ± 0.09 eV, reaction energy -1.17 ± 0.03 eV


B[C:1](C)(COC)[CH2:2][OH:3]>>B[CH:1](C)COC.[CH2:2]=[O:3]
broken C1–C2, O3–H4; formed C1–H4
Ea = 3.95 ± 0.02 eV, reaction energy +0.90 ± 0.02 eV


B1CO[CH:2]=[CH:1]1.C/N=[CH:3]/C#[C:4]N>>CN=[C:3]=C=[C:4](N)[CH:2]1OCB[CH2:1]1
broken C3–H5; formed C1–H5, C2–C4
Ea = 1.41 ± 0.03 eV, reaction energy -0.56 ± 0.03 eV